Easiest reactions found, calculated (gas phase, no zero-point energy; products apart; machine-learned potential, ±0.6 kcal/mol)

**CC(N)CC(=O)C#N**
* C=C(O)C#N.CC=N, barrier 37 kcal/mol, ΔE +27 kcal/mol
* CC([NH3+])/C=C(/[O-])C#N, barrier 48 kcal/mol, ΔE +31 kcal/mol
* C[C@H]1C[C@](O)(C#N)N1, barrier 49 kcal/mol, ΔE +11 kcal/mol
* C=C(C)N.N#CC=O, barrier 57 kcal/mol, ΔE +28 kcal/mol
* CC1CC(=O)C(=N)N1, barrier 63 kcal/mol, ΔE -8 kcal/mol
* C=C(C)N.N=C=C=O, barrier 68 kcal/mol, ΔE +63 kcal/mol
* C=CCC(=O)C#N.N, barrier 76 kcal/mol, ΔE +20 kcal/mol